Loss of hydrogen chloride, calculated reaction energy (electronic energies, gas phase; products apart; closed-shell steps only; ±3 kJ/mol)

(reaction energy; kJ/mol)
CO/N=C(\Cl)C#CO → CON=C=C=C=O.Cl: 14
O[C@H]1CC[C@](O)(Cl)CO1 → Cl.OC1=COC(O)CC1: 90
CC[Si@H]1C[C@H](Cl)CC[C@@H]1N → CC[Si@H]1CC=CC[C@@H]1N.Cl: 85
C#CC1(Cl)CC1=C → C#CC1=CC1=C.Cl: 119